Ring closure (ring of 4), calculated barrier and reaction energy (gas phase, electronic energies; closed-shell steps only; machine-learned potential)

(barrier, reaction energy; kcal/mol)
- C=C(S)C=C1CCNCC1 → SC1=CC2(CCNCC2)C1: 48 ± 1, +6 ± 1
- C=C/C(=C\O)SP → OC1CC=C1SP: 50 ± 1, +9 ± 1
- CSSC#CC(=S)N=S → CSSC#CC1=NSS1: 7 ± 2, -28 ± 2
- C=NC(=C)/C=N\C → C/N=C\C1=NCC1: 37 ± 1, +1 ± 1
- CC1=C(S)[C@H]2CCC=C1[C@H]2C → CC1=C2[C@@H](C)[C@@H]3CC[C@H]2[C@]13S: 50 ± 1, +44 ± 1
- C=C(F)C(=C)SCN → NCSC1=C(F)CC1: 43 ± 1, +7 ± 1
- C=NC(=C)/C=N\C → C=NC1=CN(C)C1: 58 ± 1, +13 ± 1
- FC/C=C1/CCCN=N1 → FCC1C2=NN1CCC2: 75 ± 1, +55 ± 1
- C=C(C#N)C(=C)CC → CCC1=C(C#N)CC1: 43 ± 1, +6 ± 1
- C=C/C=C(\O)[SiH2]C → C[SiH2]C1(O)C=CC1: 56 ± 1, +16 ± 1
- C=C/C(=C/C)NC(N)(F)Cl → C[C@H]1CC=C1N[C@@](N)(F)Cl: 44 ± 1, +7 ± 1
- C=CC(=C=O)CBr → O=C1CC=C1CBr: 30 ± 1, +1 ± 1